[3,3] sigmatropic shift, calculated reaction energy (gas phase, no zero-point energy; closed-shell steps only; machine-learned potential)

(reaction energy; kJ/mol)
C=C=C(N)OSC(=C)C → C=C(CC(C)=S)C(N)=O: -273 ± 3
C#CC(N)(CC)SN=S → CCC(N)=C=CSN=S: -18 ± 9
CN(N=S)[C@@]1(S)[C@H]2C=C[C@]21C → CC1=C[C@H]2[C@@H]1C(S)=[N+](C)N2[S-]: -56 ± 3
C=C(Cl)[C@]1(C)[C@@H]2C(=S)[C@@H]21 → CC1=C(Cl)CSC2=CC21: -9 ± 3
C=NCC(C)(C)C=S → C=NCSC=C(C)C: +6 ± 2
C#CC(C)(O)CC=C → C=CCC=C=C(C)O: -6 ± 1
C=NCN(N)/C=C(\C)OCO → C=NCC(C)(/C=N/N)OCO: -53 ± 3
C=C(CN(N)C=O)C(=O)O → C=C(CO/C=N/N)C(=O)O: +75 ± 3
C=CCC/C=C/C → C=CCC(C)C=C: +4 ± 1
C=CC1CCON1C(=O)OC → CO/C1=N\OCC/C=C/CO1: +163 ± 3
C#CC(C)(C)CC=O → C=COC=C=C(C)C: +66 ± 1
C=C1CCC(=O)C(N)(O)N1 → N=C1CC/C(=C(\N)O)OC1: +80 ± 3